Loss of chloride, calculated barrier (gas phase, electronic energies; relative to the pair in contact; ±0.016 eV)

barrier in eV
C[S-].N=CCl | CS.[C-]#[NH+].[Cl-] | 0.55
C[S-].N=CCl | C#N.CS.[Cl-] | 0.09
CC(=O)[O-].N=CCl | C#N.CC(=O)O.[Cl-] | 0.06
CC(=O)[O-].N=CCl | CC(=O)O.[C-]#[NH+].[Cl-] | 0.44
N=CCCl.[OH-] | C=C=N.O.[Cl-] | 0.52